Calculated relative energies of isomers, kJ/mol (gas phase, no zero-point energy; best shapes found; machine-learned potential, ±3 kJ/mol)

| isomer | energy |
|---|---|
| C=C(C)C(C)/C(F)=N/C | 0 |
| C=C(C)/C(C)=C(/F)NC | 33 |
| C=N[C@]1(F)[C@H](C)C1(C)C | 54 |
| C=N[C@]1(F)[C@@H](C)C1(C)C | 55 |